Computed reactions, easiest found (gas phase, no zero-point energy; relative to separate molecules; closed-shell steps only)

# C=N/N=C1/CCN1C

| product | barrier (eV) | reaction energy (eV) |
|---|---|---|
| CN1CCC12CN=N2 | 2.43 ± 0.02 | 0.80 ± 0.02 |
| CC/N=N\C1=NCC1 | 3.45 ± 0.02 | 0.66 ± 0.02 |
| C=NNC1=CCN1C | 3.62 ± 0.02 | 0.87 ± 0.03 |
| C=NCC/C=N/N=C | 3.87 ± 0.03 | 0.10 ± 0.02 |
| C/N=N\[C-]1CC=[N+]1C | 3.87 ± 0.03 | 1.95 ± 0.02 |


# C[C@@H](F)C[C@@H]1C[C@]1(N)[SiH3]

| product | barrier (eV) | reaction energy (eV) |
|---|---|---|
| C[C@@H](F)C[C@H](C)C(=N)[SiH3] | 2.59 ± 0.09 | -0.45 ± 0.03 |
| CC(F)CCCC(=N)[SiH3] | 3.24 ± 0.03 | -0.35 ± 0.03 |


# Cn1[c-][n+](C)cc1[SiH3]

| product | barrier (eV) | reaction energy (eV) |
|---|---|---|
| [C-]#[N+]C(C)/C([SiH3])=N/C | 3.50 ± 0.02 | 0.62 ± 0.03 |
| CN1C=[N+](C)[CH-]C1=[SiH2] | 3.90 ± 0.02 | 0.73 ± 0.02 |
| CN1[C][NH+](C)[C-]=C1[SiH3] | 3.93 ± 0.02 | 3.15 ± 0.03 |
| C/N=C(/[SiH3])C1[C]N1C | 4.74 ± 0.09 | 2.82 ± 0.03 |


# C/C(N)=C/O.NC/N=C(/S)Cl

| product | barrier (eV) | reaction energy (eV) |
|---|---|---|
| C[C@@](N)(CO)[C@@](S)(Cl)/N=C/N | 1.64 ± 0.03 | -1.15 ± 0.03 |
| C/C(N)=C/OC(S)(Cl)NCN | 1.91 ± 0.03 | -0.40 ± 0.03 |